Lowest calculated barriers found (electronic energies, gas phase; relative to separate molecules; products apart, ions in contact; machine-learned potential)

# C#N.S

| product | reaction energy (eV) | barrier (eV) | kind |
|---|---|---|---|
| N=CS | -0.32 ± 0.01 | 2.32 ± 0.01 | addition |
| [CH]NS | +2.02 ± 0.01 | 2.79 ± 0.01 | addition |

# CC1=CP1.CN(/C=C\[O-])[S+]=O

| product | reaction energy (eV) | barrier (eV) | kind |
|---|---|---|---|
| CN1C(C=O)C2(C)PC2S1=O | -2.39 ± 0.04 | 0.64 ± 0.03 | [3+2] cycloaddition |
| CC1=C[P-]1.CN(CC=O)[S+]=O | +0.28 ± 0.09 | 0.86 ± 0.10 | hydrogen transfer between molecules |
| C/C1=C/OSN(C)/C=C\OP1 | -1.91 ± 0.03 | 2.43 ± 0.10 |  |

# O=C1C/C1=C\Cl.O=C1NN=C1Cl

| product | reaction energy (eV) | barrier (eV) | kind |
|---|---|---|---|
| O=C1NN2[C@H](Cl)C3=C(C3)O[C@]12Cl | -0.12 ± 0.04 | 0.93 ± 0.04 | [4+2] cycloaddition |
| O=C1C=C1[C@H](Cl)[C@@]1(O)NN=C1Cl | -0.79 ± 0.04 | 1.58 ± 0.04 | addition |
| O=C1C[C@H]1[C@H](Cl)OC1=NN=C1Cl | +0.14 ± 0.04 | 1.74 ± 0.05 | addition |

# CC(=O)CC#N.N

| product | reaction energy (eV) | barrier (eV) | kind |
|---|---|---|---|
| CC(N)(O)CC#N | -0.50 ± 0.02 | 1.29 ± 0.02 | addition |
| CC#N.CC(N)=O | -0.57 ± 0.02 | 2.24 ± 0.02 |  |
| CC(=O)CC(=N)N | -0.52 ± 0.02 | 2.29 ± 0.02 | addition |
| C.N#CCC(N)=O | -0.56 ± 0.02 | 3.04 ± 0.02 |  |

# C#CCC#N.C=P

| product | reaction energy (eV) | barrier (eV) | kind |
|---|---|---|---|
| CPC=C=CC#N | -1.55 ± 0.02 | 0.59 ± 0.02 | addition |
| C#CC=C=NPC | -0.62 ± 0.02 | 1.00 ± 0.02 | addition |
| C#CC=C=NCP | +0.08 ± 0.02 | 1.45 ± 0.02 | addition |

# N#COc1ccccc1.[SiH4]

| product | reaction energy (eV) | barrier (eV) | kind |
|---|---|---|---|
| C#N.[SiH3]Oc1ccccc1 | -1.83 ± 0.03 | 2.02 ± 0.03 |  |
| N#COC1([SiH3])C=CCC=C1 | +0.24 ± 0.03 | 2.15 ± 0.03 | addition |
| N#COC1=CCC=CC1[SiH3] | +0.10 ± 0.03 | 2.16 ± 0.03 | addition |
| N#CO[C@@H]1C=C[C@@H]([SiH3])C=C1 | +0.07 ± 0.03 | 2.16 ± 0.03 | addition |
| [SiH3]N[C]Oc1ccccc1 | -0.68 ± 0.03 | 2.19 ± 0.03 | addition |
| N#COC1=CC([SiH3])C=CC1 | +0.16 ± 0.03 | 2.21 ± 0.03 | addition |